Calculated start, saddle point and product (gas phase, electronic energies; machine-learned potential, ±2 kJ/mol)

C=C(Cl)C(=C=O)CC → CCC1=C(Cl)CC1=O (ring closure (ring of 4))

Reactant (Å):
C 0.60 0.52 2.61
C 0.16 -0.10 1.51
Cl -0.61 -1.66 1.67
C 0.27 0.39 0.14
C 1.38 1.02 -0.18
O 2.36 1.58 -0.48
C -0.82 0.20 -0.91
C -0.58 -0.98 -1.83
H 0.55 0.05 3.58
H 1.02 1.51 2.52
H -1.76 0.09 -0.37
H -0.91 1.12 -1.50
H -0.51 -1.91 -1.27
H 0.35 -0.86 -2.39
H -1.39 -1.07 -2.55

Transition state (Å), 96 kJ/mol above it:
C 0.84 0.56 2.36
C -0.03 -0.15 1.52
Cl -0.87 -1.59 1.94
C 0.02 0.33 0.21
C 1.28 0.92 0.31
O 2.30 1.27 -0.13
C -0.90 0.22 -0.96
C -0.50 -0.92 -1.90
H 1.37 0.06 3.16
H 0.66 1.62 2.49
H -1.91 0.06 -0.58
H -0.91 1.16 -1.50
H -0.52 -1.87 -1.37
H 0.51 -0.76 -2.28
H -1.18 -0.98 -2.74

Product (Å), at -23 kJ/mol:
C 0.90 0.50 2.13
C -0.38 -0.09 1.58
Cl -1.63 -0.91 2.39
C -0.21 0.23 0.28
C 1.08 0.88 0.63
O 1.94 1.46 0.02
C -0.95 0.03 -0.99
C -0.14 -0.81 -1.97
H 1.62 -0.21 2.52
H 0.79 1.34 2.81
H -1.91 -0.45 -0.77
H -1.17 1.00 -1.43
H 0.04 -1.81 -1.58
H 0.82 -0.34 -2.17
H -0.67 -0.91 -2.92

Changing bonds at start, saddle and product (Å; atoms numbered as listed): C1–C5 2.94, 2.13, 1.55